Computed reactions, easiest found (electronic energies, gas phase; reactants and products apart; closed-shell steps only)

**CN/C(C)=C(\N)C(C)(C)F**
1. CNC(C)C(=N)C(C)(C)F; Ea = 286 ± 3 kJ/mol, reaction energy -9 ± 3 kJ/mol

**CC1=C=CC(C)=C([SiH3])N1**
1. C=C1C=CC(C)=C([SiH3])N1; Ea = 175 ± 3 kJ/mol, reaction energy -144 ± 3 kJ/mol
2. Cc1ccc(C)c([SiH3])n1; Ea = 303 ± 3 kJ/mol, reaction energy -233 ± 3 kJ/mol

**OC1=CC1CF**
1. C=CC=C=O.F; Ea = 128 ± 2 kJ/mol, reaction energy -129 ± 2 kJ/mol
2. O=C=CCCF; Ea = 246 ± 2 kJ/mol, reaction energy -168 ± 2 kJ/mol
3. O=C1CC1CF; Ea = 288 ± 2 kJ/mol, reaction energy -85 ± 2 kJ/mol
4. C=C1C=C1O.F; Ea = 314 ± 2 kJ/mol, reaction energy 54 ± 2 kJ/mol
5. OC1(CF)C=C1; Ea = 353 ± 2 kJ/mol, reaction energy -10 ± 2 kJ/mol

**CN(N)C(=O)OCCF**
1. C=CF.CN(N)C(=O)O; Ea = 229 ± 3 kJ/mol, reaction energy 59 ± 3 kJ/mol
2. C=COC(=O)N(C)N.F; Ea = 280 ± 3 kJ/mol, reaction energy 50 ± 3 kJ/mol
3. C=NC(=O)OCCF.N; Ea = 308 ± 3 kJ/mol, reaction energy 8 ± 3 kJ/mol
4. CN(N)[C@@]1(O)O[C@H]1CF; Ea = 317 ± 3 kJ/mol, reaction energy 155 ± 3 kJ/mol
5. CN(N)C1(F)OCCO1; Ea = 328 ± 3 kJ/mol, reaction energy 51 ± 3 kJ/mol
6. CC(F)OC(=O)N(C)N; Ea = 358 ± 3 kJ/mol, reaction energy -40 ± 3 kJ/mol
7. CN=N.O=COCCF; Ea = 362 ± 9 kJ/mol, reaction energy 124 ± 3 kJ/mol

**N=CC1(O)CCCC1**
1. NC1OC12CCCC2; Ea = 196 ± 2 kJ/mol, reaction energy 52 ± 2 kJ/mol
2. N=CC1=CCCC1.O; Ea = 291 ± 2 kJ/mol, reaction energy 51 ± 2 kJ/mol
3. CCCCC(O)=C=N; Ea = 338 ± 9 kJ/mol, reaction energy 132 ± 2 kJ/mol
4. N=C=C1CCCC1.O; Ea = 342 ± 2 kJ/mol, reaction energy 98 ± 2 kJ/mol
5. CCCCC(=O)C=N; Ea = 375 ± 2 kJ/mol, reaction energy 29 ± 2 kJ/mol

**CC[C@@H]1[C@@H](N)C=C(C)[C@@H]1O**
1. CCC1C=CC(C)=C1O.N; Ea = 258 ± 3 kJ/mol, reaction energy 42 ± 3 kJ/mol
2. CCC1C=C(C)C=C1N.O; Ea = 272 ± 3 kJ/mol, reaction energy 19 ± 3 kJ/mol
3. CCC1=CC=C(C)C1O.N; Ea = 305 ± 3 kJ/mol, reaction energy 56 ± 3 kJ/mol
4. C/C=C/[C@H](N)[C@H](C=O)CC; Ea = 364 ± 3 kJ/mol, reaction energy 45 ± 3 kJ/mol
5. CCCC(N)/C=C(/C)C=O; Ea = 374 ± 3 kJ/mol, reaction energy 41 ± 3 kJ/mol
6. C=C(C)[C@H](O)[C@@H](C=N)CC; Ea = 418 ± 3 kJ/mol, reaction energy 64 ± 3 kJ/mol

**CSC#CCN(C)SC**
1. C=C=CSC.C=NSC; Ea = 208 ± 3 kJ/mol, reaction energy 50 ± 3 kJ/mol
2. CSN(C)CC(C)=C=S; Ea = 266 ± 9 kJ/mol, reaction energy -68 ± 3 kJ/mol
3. C/N=C/C#CSC.CS; Ea = 319 ± 3 kJ/mol, reaction energy 26 ± 3 kJ/mol

**CNN1CC2=C1C2**
1. C/N=N/CC1=CC1; Ea = 74 ± 2 kJ/mol, reaction energy -231 ± 2 kJ/mol

**C#CSC1=C(S)N[SiH2]O1**
1. C=C=[S+]C1=C([S-])N[SiH2]O1; Ea = 70 ± 3 kJ/mol, reaction energy 38 ± 3 kJ/mol
2. C#C.S=C1N[SiH2]OC1=S; Ea = 129 ± 3 kJ/mol, reaction energy -10 ± 3 kJ/mol
3. C#CSC1=C([S-])[NH2+][SiH2]O1; Ea = 176 ± 3 kJ/mol, reaction energy 103 ± 3 kJ/mol
4. C#CSC1O[SiH2]NC1=S; Ea = 192 ± 3 kJ/mol, reaction energy -76 ± 3 kJ/mol
5. C=C1SC12O[SiH2]N=C2S; Ea = 202 ± 3 kJ/mol, reaction energy -86 ± 3 kJ/mol

**CC(=O)OC#C[SiH]1CN1N**
1. C=C=O.NN1C[SiH]1C=C=O; Ea = 157 ± 3 kJ/mol, reaction energy 4 ± 3 kJ/mol
2. CC(=O)OC#C[Si-]1CN1[NH3+]; Ea = 190 ± 3 kJ/mol, reaction energy 88 ± 3 kJ/mol
3. CC(=O)OC#C[SiH]1C=N1.N; Ea = 240 ± 3 kJ/mol, reaction energy -43 ± 3 kJ/mol

**C[C@@H](O[C@H](N)O)N(C)[C@H](N)O**
1. C[C@@H](O[C@H](N)O)N(C)C=O.N; Ea = 167 ± 3 kJ/mol, reaction energy -16 ± 3 kJ/mol
2. CN[C@@H](C)O[C@H](N)O.NC=O; Ea = 175 ± 3 kJ/mol, reaction energy 2 ± 3 kJ/mol
3. C[C@@H](O[C@H](N)O)N(C)C=N.O; Ea = 176 ± 3 kJ/mol, reaction energy 6 ± 3 kJ/mol
4. C[C@@H](OC=N)N(C)[C@H](N)O.O; Ea = 217 ± 3 kJ/mol, reaction energy 52 ± 3 kJ/mol
5. CN[C@@H](C)O[C@H](N)O.N=CO; Ea = 238 ± 3 kJ/mol, reaction energy 47 ± 3 kJ/mol
6. C=COC(N)O.CNC(N)O; Ea = 311 ± 3 kJ/mol, reaction energy 101 ± 3 kJ/mol

**N#CC1(N)C=N1.N#CCl**
1. Cl.N#C/N=C\C(=N)C#N; Ea = 158 ± 9 kJ/mol, reaction energy -120 ± 3 kJ/mol
2. N#CC1(NC(=N)Cl)C=N1; Ea = 198 ± 3 kJ/mol, reaction energy -109 ± 3 kJ/mol